Isomers by computed energy, kJ/mol (electronic energies, gas phase; best shapes found; machine-learned potential, ±3 kJ/mol)

isomer,energy
CCC1=C(CN)CC(O)C1,0
CC/C(C)=C(\CN)CC=O,37
CC/C(CC=O)=C(/C)CN,41
C=C(CN)C(CC)CC=O,43
C=C(CC)C(CN)CC=O,47
CC[C@]12C[C@H](C[C@@H]1CN)O2,75